Reactions found by calculation (electronic energies, gas phase; products apart; from a machine-learned potential, ±0.6 kcal/mol)

O[C@@H](F)[C@@:1](C1CC1)([OH:2])[SH:3]>>OC(F)[C:1](C1CC1)=[S:3].[OH2:2]
broken C1–O2, S3–H4; formed O2–H4
activation energy 39 kcal/mol, ΔE 10 kcal/mol

O[C@@H](F)[C@@:1](C1CC1)([OH:2])[SH:3]>>OC(F)[C:1](C1CC1)=[O:2].[SH2:3]
broken C1–S3, O2–H4; formed S3–H4
activation energy 42 kcal/mol, ΔE 8 kcal/mol

O[C@](S)(C1CC1)[C@@H:2]([OH:1])[F:3]>>OC(S)(C1CC1)[CH:2]=[O:1].[FH:3]
broken O1–H4, C2–F3; formed F3–H4
activation energy 48 kcal/mol, ΔE 13 kcal/mol

O[C@@H:1](F)[C@@:2](S)(C1CC1)[OH:3]>>O/[C:1](F)=[C:2](/S)C1CC1.[OH2:3]
broken C1–H4, C2–O3; formed O3–H4
activation energy 80 kcal/mol, ΔE 19 kcal/mol

O[C@@H](F)[C@:1](S)([OH:2])[CH:3]1CC1>>OC(F)[C:1](S)=[C:3]1CC1.[OH2:2]
broken C1–O2, C3–H4; formed O2–H4
activation energy 84 kcal/mol, ΔE 25 kcal/mol